Calculated reaction energies (gas phase, electronic energies; products apart; from a machine-learned potential, ±0.6 kcal/mol)

**C=CS/C(=C/C)OCN=C**
1. C=CSC(=O)C(C)CN=C; ΔE = -27.8 kcal/mol

---

**CN[C@@]1(C=S)C[C@@H]1C**
1. C=CC/C(=C\S)NC; ΔE = -5.2 kcal/mol
2. CCCC(=C=S)NC; ΔE = -0.3 kcal/mol
3. C=N.CC1C/C1=C/S; ΔE = 31.5 kcal/mol

---

**C/C=N/[C@@H]1CC[C@H]1N**
1. C/C=N/CCCC=N; ΔE = -5.1 kcal/mol
2. CC/N=C/CCC=N; ΔE = -4.2 kcal/mol
3. C=CN[C@@H]1CC[C@H]1N; ΔE = 6.5 kcal/mol
4. C/C=N/C(C=N)CC; ΔE = -7.0 kcal/mol